Calculated reactions, lowest barriers found (gas phase, electronic energies; ±2 kcal/mol)

{"reactant": "CC/C=C1\\NOO1", "reactions_kcal_mol": [{"product": "CC/C=C(/[O-])[NH+]=O", "barrier": 9, "reaction_energy": -48, "type": "ring opening"}]}